Calculated reactions, lowest barriers found (electronic energies, gas phase; relative to the pair in contact; machine-learned potential, ±1.1 kcal/mol)

reaction, reaction energy, barrier (kcal/mol)
C=C[O-].CC(=O)/C=C\c1ccc(F)cc1>>C=COC(/C=C(/C)[O-])c1ccc(F)cc1  -4.2  10.4